Calculated barriers (gas phase, electronic energies; closed-shell steps only)

**C/C(O)=C(\F)CN=O**

| product | barrier (eV) |
|---|---|
| CC(=O)C1(F)CN1O | 0.64 ± 0.02 |
| C/C([O-])=C(\F)C[NH+]=O | 1.42 ± 0.09 |
| CC(=O)/C(F)=C\NO | 1.62 ± 0.02 |
| C=C(O)C1(F)CN1O | 2.49 ± 0.02 |
| CC(=O)C(F)CN=O | 2.61 ± 0.03 |

**CONC(C)C=S**

| product | barrier (eV) |
|---|---|
| CC(=N)C=S.CO | 2.27 ± 0.02 |
| CC(=[NH2+])C=S.C[O-] | 2.61 ± 0.02 |
| C[C@H]1NOC[C@H]1S | 2.73 ± 0.02 |
| CON/C(C)=C/S | 2.76 ± 0.02 |

**S[C@H]1C=NCO[C@H]1Cl**

| product | barrier (eV) |
|---|---|
| C=N[C@H](Cl)[C@H](S)C=O | 1.81 ± 0.02 |
| C1=NCOC2[SH+]C12.[Cl-] | 2.05 ± 0.02 |
| C=N/C=C/S.O=CCl | 2.14 ± 0.02 |
| ClC1C=CN=CO1.S | 2.58 ± 0.02 |
| Cl[C@@H]1OCN[C@@H]2S[C@H]12 | 2.70 ± 0.02 |
| C=N/C=C(/S)C(O)Cl | 3.08 ± 0.03 |

**CSN(C)CCl**

| product | barrier (eV) |
|---|---|
| C=S.CNCCl | 2.45 ± 0.02 |
| CSCN(C)Cl | 2.45 ± 0.02 |